Isomers, calculated energies in eV (electronic energies, gas phase; best shapes found)

C=C1CC(C)(O)C[SiH2]1 < C=C1CC(C)(C[SiH3])O1 < C#CCC(C)(O)C[SiH3]
0.00, 1.02 ± 0.02, 1.42 ± 0.02

CP1CCNC1 < C=NCP(C)C < C=[NH+][CH-]P(C)C
0.00, 0.51 ± 0.02, 1.60 ± 0.02

C=NC(=N)C/N=C(/C)N < C/N=C1/CN=C(C)NN1 < CN=C=C/N=C(/C)NN
0.00, 0.66 ± 0.03, 2.02 ± 0.03

COC(=O)C/N=C/B(O)O < CO[C@@H]1C=N[C@H](B(O)O)O1 < CO/C(O)=C\N=C\B(O)O < O=C1C[NH+](C=[B-](O)O)CO1
0.00, 0.62 ± 0.03, 0.94 ± 0.03, 1.48 ± 0.03

COP(=O)(CCCCC#N)OC < COP1(O)(OC)CCC1CC#N < COP1(O)(OC)CC1CCC#N < COP1(O)(OC)CCCC=C=N1
0.00, 2.01 ± 0.04, 2.59 ± 0.04, 2.79 ± 0.04

CC(=C=O)SC(F)=C=S < COC1=C2SC(F)=C2S1 < COC#CSC(F)=C=S < C=[O+]C#CS/C(F)=C\[S-]
0.00, 1.85 ± 0.03, 1.91 ± 0.03, 3.64 ± 0.09